Calculated reaction path (gas phase, no zero-point energy; ±0.6 kcal/mol)

[CH2+]/C(C)=C1\CCC1COC → COCC1CC=C1[C+](C)C ([1,4] hydrogen shift)

Start (Å)
C 0.32 -1.13 0.48
C -0.62 -0.21 -0.18
C -0.45 -0.83 -1.51
C 0.10 -2.07 -0.74
C -1.56 0.70 0.37
C -1.53 0.99 1.84
C -2.44 1.27 -0.49
H 0.01 -1.45 1.48
H 0.40 -0.36 -2.02
H -1.30 -0.90 -2.18
H 1.00 -2.51 -1.15
H -0.66 -2.82 -0.55
H -1.80 0.10 2.41
H -2.22 1.78 2.09
H -0.53 1.29 2.16
H -3.17 1.99 -0.15
H -2.43 1.02 -1.54
C 1.81 -0.67 0.60
O 2.32 -0.17 -0.60
C 2.20 1.24 -0.71
H 1.89 0.06 1.41
H 2.37 -1.56 0.86
H 2.75 1.74 0.09
H 2.60 1.52 -1.67
H 1.14 1.55 -0.65

Saddle point (Å), 44 kcal/mol above the start
C 0.32 -1.36 0.47
C -0.53 -0.23 -0.04
C -0.37 -0.59 -1.39
C 0.15 -1.97 -0.99
C -1.53 0.70 0.26
C -1.55 1.62 1.44
C -2.53 0.69 -0.74
H -0.08 -1.92 1.31
H 0.05 0.02 -2.19
H -1.61 -0.06 -1.66
H 1.05 -2.30 -1.47
H -0.62 -2.73 -1.00
H -1.96 1.07 2.29
H -2.21 2.47 1.25
H -0.56 1.97 1.70
H -3.13 1.57 -0.92
H -3.04 -0.25 -0.93
C 1.79 -0.99 0.71
O 2.31 -0.29 -0.39
C 2.47 1.10 -0.16
H 1.89 -0.42 1.63
H 2.35 -1.92 0.82
H 3.19 1.28 0.65
H 2.85 1.54 -1.07
H 1.52 1.57 0.10

Product (Å), -6 kcal/mol from the start
C 0.35 -1.30 0.46
C -0.73 -0.61 -0.38
C -0.41 -1.32 -1.51
C 0.69 -2.07 -0.85
C -1.66 0.40 -0.17
C -1.83 0.99 1.17
C -2.52 0.89 -1.27
H -0.04 -1.93 1.25
H -0.80 -1.33 -2.52
H -2.42 0.33 -2.19
H 1.67 -1.84 -1.27
H 0.56 -3.16 -0.84
H -2.60 0.39 1.68
H -2.20 2.01 1.12
H -0.92 0.92 1.76
H -2.27 1.94 -1.44
H -3.56 0.89 -0.93
C 1.45 -0.40 0.98
O 1.74 0.54 -0.02
C 2.84 1.37 0.32
H 1.15 0.10 1.91
H 2.34 -1.01 1.21
H 3.75 0.77 0.44
H 2.98 2.08 -0.49
H 2.65 1.91 1.25

Changing bonds at start, saddle and product (Å; atoms numbered as listed): C3-H10 1.09, 1.38, 2.69; C7-H10 2.97, 1.49, 1.08


NCC1CCCC=N1 → C1C[C@H]2CN[C@@H](C1)N2

Start (Å)
N -1.27 -1.74 0.23
C -1.39 -0.67 1.22
C -0.35 0.42 0.99
C -0.53 1.21 -0.31
C 0.19 0.56 -1.48
C 1.66 0.40 -1.13
C 1.82 -0.16 0.26
N 0.97 -0.18 1.20
H -0.39 -2.23 0.38
H -2.00 -2.42 0.37
H -1.27 -1.03 2.25
H -2.38 -0.23 1.13
H -0.48 1.12 1.83
H -1.60 1.31 -0.52
H -0.13 2.21 -0.17
H -0.25 -0.42 -1.68
H 0.08 1.17 -2.38
H 2.18 1.36 -1.17
H 2.18 -0.26 -1.83
H 2.79 -0.61 0.49

Saddle point (Å), 58 kcal/mol above the start
N 0.02 -1.71 0.44
C -1.12 -0.82 0.78
C -0.31 0.47 1.18
C -0.49 1.55 0.12
C -0.22 0.99 -1.28
C 0.97 0.03 -1.28
C 1.16 -0.73 0.01
N 1.08 -0.01 1.24
H 0.59 -1.46 1.45
H -0.20 -2.59 -0.02
H -1.68 -1.25 1.61
H -1.79 -0.68 -0.06
H -0.61 0.84 2.16
H -1.49 1.98 0.16
H 0.22 2.35 0.35
H -1.11 0.46 -1.63
H -0.06 1.79 -1.99
H 1.90 0.61 -1.39
H 0.92 -0.64 -2.14
H 2.06 -1.35 -0.03

Product (Å), -6 kcal/mol from the start
N -0.19 -1.71 0.14
C -1.18 -0.87 0.84
C -0.40 0.42 1.16
C -0.51 1.46 0.05
C -0.15 0.84 -1.31
C 1.10 -0.03 -1.22
C 1.05 -0.91 0.04
N 1.00 -0.02 1.19
H 1.15 -0.59 2.03
H -0.53 -1.97 -0.78
H -1.50 -1.36 1.76
H -2.06 -0.67 0.24
H -0.68 0.86 2.12
H -1.53 1.87 0.01
H 0.17 2.27 0.28
H -0.99 0.23 -1.65
H -0.02 1.62 -2.06
H 2.00 0.58 -1.16
H 1.19 -0.66 -2.11
H 1.92 -1.55 0.09

Bond lengths, start to saddle to product (Å; atoms in order): N1-H9 1.01, 1.19, 2.57; N1-C7 3.47, 1.56, 1.48; N8-H9 2.60, 1.55, 1.01